Loss of ketene, calculated barrier (gas phase, no zero-point energy; closed-shell steps only; ±3 kJ/mol)

(barrier; kJ/mol)
C[C@]1(C=C=O)CC[C@@H](N)C1 → C=C=O.CC1=CCC(N)C1: 351
CC(=O)C(C=O)CNS → C=C=O.O/C=C/CNS: 230
C[C@]1(C=C=O)CC[C@@H](N)C1 → C=C1CCC(N)C1.C=C=O: 344
C=C(O)C(O)(O)C(=C)F → C=C=O.CC(F)=C(O)O: 193
CC(=O)C(=S)C#CCC=O → C=C=O.O=CCC=C=C=S: 283
C=COC(=O)SCCOC → C=C=O.COCCSC=O: 359
C#COC(=N)CCN → C=C=O.N#CCCN: 76
C#CO[C@H](C)[C@@H](C)N → C=C=O.C=CC(C)N: 136
C#COC(=N)CCN → C=C=O.N=C=CCN: 163
C=COC(C=C)O/C=N/O → C/C=C\O/C=N/O.C=C=O: 220